Isomers, calculated energies in kJ/mol (gas phase, electronic energies; best shapes found; ±2 kJ/mol)

F/C=[C-]/[N+]1=CCCC1  0
FC#CN1CCCC1  3
C=CCCNC#CF  57